Calculated barriers (gas phase, no zero-point energy; relative to separate molecules)

From CNC(P)=C=C=O
- CNC(=P)C=C=O: barrier 1.65 ± 0.02 eV  ([1,3] hydrogen shift)
- C/N=C(\P)C=C=O: barrier 1.80 ± 0.02 eV  ([1,3] hydrogen shift)
- C[NH2+]C(=P)C#C[O-]: barrier 2.38 ± 0.02 eV  ([1,3] hydrogen shift)
- CNC(=P)C#CO: barrier 2.43 ± 0.02 eV  ([1,5] hydrogen shift)
- CNC1=[PH]=C1C=O: barrier 2.64 ± 0.09 eV
- CNC1PC1=C=O: barrier 2.65 ± 0.09 eV
- C=N.O=CC#CP: barrier 2.79 ± 0.02 eV
- CN=C=C=C=O.P: barrier 3.46 ± 0.02 eV
From C=CNN=C.N=CCC1=CN1
- C=NN[C@@H](C)[C@@]1(CC=N)C=N1: barrier 0.71 ± 0.03 eV  (addition)
From C[C@@]1(F)[C@@H](O)[C@@](C)(Br)[C@@H]1Br
- C[C@@]1(Br)[C@H](O)[C@H]1[C@@](C)(F)Br: barrier 2.35 ± 0.03 eV
- CC1=C(O)[C@@](C)(Br)[C@@H]1Br.F: barrier 2.89 ± 0.03 eV  (loss of hydrogen fluoride)
- C=C1[C@@H](O)[C@@](C)(Br)[C@@H]1Br.F: barrier 2.99 ± 0.03 eV  (loss of hydrogen fluoride)
- C[C@H](Br)[C@H](Br)[C@](C)(F)C=O: barrier 3.54 ± 0.03 eV
- C[C@H](F)[C@@H](Br)[C@](C)(Br)C=O: barrier 3.72 ± 0.03 eV
- C=C(Br)[C@H](O)[C@@](C)(F)CBr: barrier 4.31 ± 0.03 eV
From C/C=C/n1cccc1
- C/C=C/C1C=CC=N1: barrier 2.32 ± 0.02 eV  ([1,5] shift of a group)
- C/C=C/[NH+]1[C-]=CC=C1: barrier 3.95 ± 0.02 eV  ([1,2] hydrogen shift)
From CC#CC(=C=S)CCC
- CC#C[C@@]1(C=S)C[C@H]1C: barrier 2.06 ± 0.09 eV
- C=C=C=C(C=S)CCC: barrier 3.23 ± 0.03 eV  ([1,5] hydrogen shift)
From CCC(=N)P.CCC1C=NC1
- CCC1=CN(C(N)(P)CC)C1: barrier 1.60 ± 0.03 eV  (addition)
- CC[C@@H]1C=N[C@@H]1[C@](N)(P)CC: barrier 1.75 ± 0.03 eV  (addition)
From COC(C)(F)C(=N)CO
- CO[C@@](C)(F)[C@]1(N)CO1: barrier 1.93 ± 0.03 eV
- C/C(F)=C(/N)CO.C=O: barrier 2.69 ± 0.03 eV  (loss of formaldehyde)
- COC(C)(F)/C(N)=C\O: barrier 3.12 ± 0.03 eV  ([1,3] hydrogen shift)
- C/N=C(/CO)C(C)(O)F: barrier 4.13 ± 0.03 eV
- C=O.COC(C)(F)C=N: barrier 4.52 ± 0.03 eV  (loss of formaldehyde)
From CCC([SiH3])=C=C(C)N
- CC/C([SiH3])=C/C(C)=N: barrier 2.32 ± 0.02 eV  ([1,3] hydrogen shift)
- CC/C([SiH3])=C\C(C)=N: barrier 2.37 ± 0.02 eV  ([1,3] hydrogen shift)
- CC/C=C(\[SiH3])C(C)=N: barrier 2.78 ± 0.02 eV
- CCC#CC(C)=N.[SiH4]: barrier 2.96 ± 0.02 eV
- C=C(N)C#CCC.[SiH4]: barrier 2.97 ± 0.02 eV
- C.CCC([SiH3])=C=C=N: barrier 4.98 ± 0.02 eV  (loss of methane)